Computed reactions, easiest found (gas phase, electronic energies; reactants and products apart; closed-shell steps only; from a machine-learned potential)

Reactant: C=C(C#CC#CC)C(C)F
Product: C=C=C=CC#CC.C=CF
Reaction energy: 176 ± 3 kJ/mol
Barrier: 300 ± 3 kJ/mol

Reactant: C=C(C#CC#CC)C(C)F
Product: CC1=C=C=C=C(C(C)F)C1
Reaction energy: 262 ± 3 kJ/mol
Barrier: 318 ± 3 kJ/mol

Reactant: C=C(C#CC#CC)C(C)F
Product: CC=C=C=C1C=C1C(C)F
Reaction energy: 159 ± 3 kJ/mol
Barrier: 412 ± 3 kJ/mol

* * *

Reactant: C=C(C)C1=C(N)OC(C)C1
Product: CC(C)=C1CC(C)OC1=N
Reaction energy: -34 ± 3 kJ/mol
Barrier: 110 ± 3 kJ/mol

Reactant: C=C(C)C1=C(N)OC(C)C1
Product: C=C(C)/C(=C/CC)C(N)=O
Reaction energy: -32 ± 3 kJ/mol
Barrier: 257 ± 3 kJ/mol

Reactant: C=C(C)C1=C(N)OC(C)C1
Product: C=C(C)C(=C=N)CC(C)O
Reaction energy: 93 ± 3 kJ/mol
Barrier: 274 ± 3 kJ/mol

Reactant: C=C(C)C1=C(N)OC(C)C1
Product: C=C(C)[C@@]12C[C@@H](C1)O[C@H]2N
Reaction energy: 93 ± 3 kJ/mol
Barrier: 336 ± 9 kJ/mol

Reactant: C=C(C)C1=C(N)OC(C)C1
Product: C.C=C=C1CC(C)OC1=N
Reaction energy: 120 ± 3 kJ/mol
Barrier: 341 ± 3 kJ/mol

* * *

Reactant: CO[C@](C)(O)[C@H](O)CO
Product: CC(=O)C(O)CO.CO
Reaction energy: 43 ± 2 kJ/mol
Barrier: 193 ± 2 kJ/mol

Reactant: CO[C@](C)(O)[C@H](O)CO
Product: C=C(O)C(C)(O)OC.O
Reaction energy: 46 ± 2 kJ/mol
Barrier: 322 ± 2 kJ/mol

Reactant: CO[C@](C)(O)[C@H](O)CO
Product: COC(C)(O)/C=C/O.O
Reaction energy: 58 ± 2 kJ/mol
Barrier: 335 ± 2 kJ/mol

Reactant: CO[C@](C)(O)[C@H](O)CO
Product: C.COC(=O)C(O)CO
Reaction energy: -3 ± 2 kJ/mol
Barrier: 357 ± 2 kJ/mol

Reactant: CO[C@](C)(O)[C@H](O)CO
Product: COC(C)=O.OCCO
Reaction energy: 9 ± 2 kJ/mol
Barrier: 361 ± 2 kJ/mol

* * *

Reactant: C=c1nnc(=C=O)o1.ONC1O[SiH2]1
Product: C=C1OC(C=O)=NN1[Si@H]1O[C@H]1NO
Reaction energy: -275 ± 4 kJ/mol
Barrier: 114 ± 4 kJ/mol